Retro-[2+2] cycloaddition: 6 computed examples (electronic energies, gas phase; products apart; closed-shell steps only)

barrier, reaction energy in kJ/mol
O[C@H]1CC[C@@H]1Cc1ccccc1 → C=C.O/C=C/Cc1ccccc1: 283 ± 9, 95 ± 2
C=CC[C@H]1CC[C@@H]1Cl → C=CCC=C.C=CCl: 309 ± 9, 108 ± 2
FP(F)C1=COC1 → C#CP(F)F.C=O: 330 ± 2, 94 ± 2
C=CCC1CCC1 → C=C.C=CCC=C: 285 ± 8, 95 ± 1
CC1=CC(=O)C1(C)C → C#CC.CC(C)=C=O: 283 ± 1, 181 ± 2
OC[C@H]1CC[C@@H]1C1CCC1 → C=C.C=C[C@H]1CC[C@@H]1CO: 294 ± 9, 93 ± 2